Computed reactions, easiest found (electronic energies, gas phase; relative to separate molecules; from a machine-learned potential, ±3 kJ/mol)

Reactions of C=CC(=C)C.CN(C)/C=C\Cl

| product | reaction energy (kJ/mol) | barrier (kJ/mol) |
|---|---|---|
| CC1=CC[C@H](Cl)[C@H](N(C)C)C1 | -178 | 107 |
| CC1=CC[C@H](N(C)C)[C@H](Cl)C1 | -181 | 118 |
| C=CC(=C)CC(CCl)N(C)C | -80 | 164 |